Lowest calculated barriers found (gas phase, no zero-point energy; relative to separate molecules; products apart, ions in contact; from a machine-learned potential)

COCC(O)(Br)CN(C)N
- Br.COCC(=O)CN(C)N: barrier 30.5 ± 0.7 kcal/mol, energy change 15.3 ± 0.7 kcal/mol
- Br.COC/C(O)=C/N(C)N: barrier 32.2 ± 0.8 kcal/mol, energy change 19.0 ± 0.7 kcal/mol
- COC/C(O)=C/N(C)[NH3+].[Br-]: barrier 67.3 ± 0.7 kcal/mol, energy change 9.5 ± 0.8 kcal/mol
- CO/C=C(/Br)CN(C)N.O: barrier 84.5 ± 0.8 kcal/mol, energy change 20.2 ± 0.7 kcal/mol

* * *

CC(C)(F)OCN
- C=C(C)OCN.F: barrier 48.7 ± 0.5 kcal/mol, energy change 19.1 ± 0.5 kcal/mol
- C=N.CC(C)(O)F: barrier 52.8 ± 0.5 kcal/mol, energy change 16.9 ± 0.5 kcal/mol
- C=C(C)F.NCO: barrier 76.4 ± 0.5 kcal/mol, energy change 25.8 ± 0.5 kcal/mol
- C=O.CC(C)(N)F: barrier 78.5 ± 0.5 kcal/mol, energy change 14.6 ± 0.5 kcal/mol
- CC(C)F.NC=O: barrier 98.4 ± 2.1 kcal/mol, energy change -1.0 ± 0.5 kcal/mol

* * *

C#CSC1=NN(O)N1.C=CC(=C)NO
- C=C/C(CC(=C)SC1=NN(O)N1)=N/O: barrier 26.6 ± 1.0 kcal/mol, energy change -55.9 ± 1.0 kcal/mol

* * *

C1=CSCCN=1
- C=C.N#CC=S: barrier 21.7 ± 0.4 kcal/mol, energy change -2.7 ± 0.4 kcal/mol
- C#CN=C.C=S: barrier 46.5 ± 0.4 kcal/mol, energy change 36.6 ± 0.4 kcal/mol